Easiest reactions found, calculated (electronic energies, gas phase; reactants and products apart)

{
  "reactant": "CNP(C)C(N=O)=C(C)C",
  "reactions_kcal_mol": [
    {
      "product": "CNP(C)ON=C=C(C)C",
      "barrier": 39,
      "reaction_energy": -15,
      "error": 1,
      "type": "[1,3] shift of a group"
    },
    {
      "product": "C/N=P/C.CC(C)C#[N+][O-]",
      "barrier": 54,
      "reaction_energy": 22,
      "error": 2
    },
    {
      "product": "CNP(C)C1=NOCC1C",
      "barrier": 62,
      "reaction_energy": -26,
      "error": 1
    }
  ]
}

* * *

{
  "reactant": "C/N=C(\\C)OC(NC)C(C)C",
  "reactions_kcal_mol": [
    {
      "product": "CNC(C(C)C)N(C)C(C)=O",
      "barrier": 32,
      "reaction_energy": -14,
      "error": 1,
      "type": "[1,3] shift of a group"
    },
    {
      "product": "C/N=C/O/C(C)=N/C.CCC",
      "barrier": 110,
      "reaction_energy": 25,
      "error": 1
    }
  ]
}

* * *

{
  "reactant": "C#CCCN=N.C=CO[SiH2]C",
  "reactions_kcal_mol": [
    {
      "product": "C#CCCNN[SiH](C)OC=C",
      "barrier": 35,
      "reaction_energy": -41,
      "error": 1,
      "type": "addition"
    },
    {
      "product": "C[SiH2]OCCC=C=CCN=N",
      "barrier": 35,
      "reaction_energy": -23,
      "error": 1,
      "type": "addition"
    },
    {
      "product": "C#CC/C=N\\NC(C)O[SiH2]C",
      "barrier": 39,
      "reaction_energy": -27,
      "error": 1,
      "type": "addition"
    }
  ]
}

* * *

{
  "reactant": "O=C1CCN2CCC12Cl",
  "reactions_kcal_mol": [
    {
      "product": "Cl.O=C1CCN2CC=C12",
      "barrier": 36,
      "reaction_energy": 31,
      "error": 1,
      "type": "loss of hydrogen chloride"
    },
    {
      "product": "O=C1CCN=C1CCCl",
      "barrier": 59,
      "reaction_energy": -19,
      "error": 1
    },
    {
      "product": "C=C.O=C1CCN=C1Cl",
      "barrier": 60,
      "reaction_energy": 12,
      "error": 2,
      "type": "retro-[2+2] cycloaddition"
    },
    {
      "product": "C=CN1CCC1(Cl)C=O",
      "barrier": 70,
      "reaction_energy": 16,
      "error": 1
    },
    {
      "product": "OC1=CCN2CCC12Cl",
      "barrier": 74,
      "reaction_energy": 6,
      "error": 1,
      "type": "[1,3] hydrogen shift"
    }
  ]
}